Loss of acetone, calculated barrier and reaction energy (gas phase, electronic energies; products apart; closed-shell steps only)

(barrier, reaction energy; kJ/mol)
- C=C(C)OC(S)C(C)(F)F → CC(C)=O.CC(F)(F)C=S: 121 ± 3, 29 ± 3
- CC(C)(O)OC(C)(O)S → CC(C)=O.CC(O)(O)S: 189 ± 3, 39 ± 3
- CCC(C)(S)SC(C)(C)O → CC(C)=O.CCC(C)(S)S: 195 ± 3, 33 ± 3
- CCC(C)CNCC(C)=O → CC(C)=O.CCC(C)C=N: 336 ± 9, 44 ± 3
- CC(C)(O)C=C1CC1 → C=C1CC1.CC(C)=O: 349 ± 1, 49 ± 1
- CC(C)(O)C(CN)CS → CC(C)=O.NCCCS: 369 ± 3, 44 ± 3